Calculated barriers (electronic energies, gas phase; relative to separate molecules; closed-shell steps only)

Start: C=C[C@@](N)(CC)O[C@H](C)CC

| product | barrier (kcal/mol) | kind |
|---|---|---|
| C=CC(=N)CC.CCC(C)O | 48.8 ± 0.8 |  |
| C/C=C/C.C=CC(N)(O)CC | 68.7 ± 0.8 |  |
| C=CC(=N)OC(C)CC.CC | 72.0 ± 2.2 | loss of ethane |

Start: CC1(C#N)CS1

| product | barrier (kcal/mol) | kind |
|---|---|---|
| C=C(C#N)CS | 59.7 ± 2.0 |  |
| CC(=S)CC#N | 72.1 ± 2.0 |  |
| CCC(=S)C#N | 74.1 ± 2.0 |  |

Start: O[C@@H]1/C(=C/Cl)N[C@@H]1F

| product | barrier (kcal/mol) | kind |
|---|---|---|
| F.[CH]N/C(C=O)=C\Cl | 45.1 ± 0.6 | loss of hydrogen fluoride |
| F[C@H]1N[C@@]2(CCl)O[C@@H]12 | 58.5 ± 0.6 |  |
| F.OC1C=N/C1=C\Cl | 61.3 ± 0.6 | loss of hydrogen fluoride |
| N=C1[C@@H](O)[C@@H](F)[C@@H]1Cl | 77.1 ± 2.1 | [1,3] shift of a group |
| OC1C(CCl)=[NH+][C-]1F | 77.5 ± 0.6 | [1,4] hydrogen shift |
| O=CC(F)N/C=C\Cl | 81.9 ± 0.6 |  |
| O[C@@H]1C=C(Cl)N[C@@H]1F | 87.5 ± 0.6 |  |

Start: CB1COC1C.S=C1BSC1

| product | barrier (kcal/mol) | kind |
|---|---|---|
| C/C=[O+]/C[B-]1(C)CC(=S)BS1 | 39.6 ± 0.8 |  |

Start: CC1C=NSC1.Oc1nc(O)c(F)o1

| product | barrier (kcal/mol) | kind |
|---|---|---|
| CC1C=NSC1.O=C=N/C(O)=C(\O)F | 19.8 ± 1.0 |  |
| C[C@@H]1CSN2[C@H]1[C@]1(F)O[C@@]2(O)N=C1O | 19.8 ± 1.0 | [4+2] cycloaddition |

Start: C=C[C@@H](S)[C@@H](CC)OO

| product | barrier (kcal/mol) | kind |
|---|---|---|
| CCC=O.OC/C=C/S | 45.4 ± 2.1 |  |
| CC[C@H]1OO[C@H](C)[C@H]1S | 48.9 ± 0.6 |  |

Start: CC(=O)C1(N)CCC1=O

| product | barrier (kcal/mol) | kind |
|---|---|---|
| C/C(O)=C(\N)CC=C=O | 43.6 ± 0.6 |  |
| C=C(N)C(C)=O.C=C=O | 48.1 ± 0.7 | retro-[2+2] cycloaddition |
| CC(=O)C1(N)CC=C1O | 82.4 ± 0.6 |  |
| CCC(=O)C(=N)C(C)=O | 94.0 ± 0.6 |  |

Start: CC#C[C@@](C)(CC)C[C@@H](C)Cl

| product | barrier (kcal/mol) | kind |
|---|---|---|
| C=C.CC=C=C(C)CC(C)Cl | 59.7 ± 0.8 | loss of ethylene |